Isomers by computed energy, kcal/mol (gas phase, electronic energies; best shapes found; from a machine-learned potential)

C/C=C/C=C(\Cl)CP < CC/C=C/C(Cl)=C/P ≈ C/C=C\C=C(\Cl)CP < CCC/C=C(/Cl)C=P < CC/C=C/C1(Cl)CP1 < CC[C@@H]1C=C(Cl)[C@H]1P < P/C=C(\Cl)CC1CC1 < PC/C(Cl)=C\C1CC1
0, 2 ± 1, 2 ± 1, 4 ± 1, 5 ± 1, 11 ± 1, 12 ± 1, 13 ± 1

CC(=O)CC(C)Br < CC(=O)CCCBr < C/C(O)=C/CCBr < C/C(O)=C\CCBr ≈ C=C(O)CCCBr < C[C@@]1(O)CC[C@H]1Br
0, 1 ± 1, 11 ± 1, 13 ± 1, 13 ± 1, 16 ± 1

C=C(C(C)C)C(C)Br < C[C@@H](Br)[C@H]1CC1(C)C < CC(C)[C@@H]1C[C@]1(C)Br
0, 3 ± 1, 6 ± 1

CCC(Br)/C=C(\C)F < C=C(C)C(F)(Br)CC ≈ C=C(CC)C(C)(F)Br ≈ C=C(F)C(C)(Br)CC < CC/C(Br)=C\C(C)F < CC[C@@]1(Br)C[C@@]1(C)F < CC[C@@H]1[C@H](Br)[C@@]1(C)F
0, 1 ± 1, 1 ± 1, 1 ± 1, 3 ± 1, 10 ± 1, 11 ± 1

C[C@@H]1CC=C(Br)C[C@H]1c1ccncc1 < BrC1=CCCCC(c2ccncc2)C1 < C=C[C@@H](Br)C[C@H](C=C)c1ccncc1
0, 7 ± 1, 25 ± 1

S=C(Cl)c1ccn[nH]1 < S=C(Cl)C1=CCN=N1 < C=C1N=NC1C(=S)Cl < S=C(Cl)C1=NN2CC12 < S=C(Cl)C1=CN2CN12
0, 32 ± 1, 61 ± 1, 73 ± 1, 81 ± 1

C=C[C@@H](Br)CC[C@H](C)O < C[C@@H]1[C@@H](CCO)C[C@H]1Br < C=CC(Br)CCCCO
0, 3 ± 1, 4 ± 1

CN1C[C@@H]1S[C@@H](C=O)C(=O)Cl < CN1C[C@@H]1SC(=C=O)[C@H](O)Cl < CN1C2CC([O-])=C(C(O)Cl)[S+]21 < CN1C[C@@H]1SC1=C(O)O[C@@H]1Cl
0, 12 ± 1, 13 ± 1, 30 ± 1

ONCC1=CCN=C1 < C1=C2CNOC2NC1 < [O-]NCC1=CC[NH+]=C1 < [O-][NH2+]CC1=CCN[C]1
0, 8 ± 1, 37 ± 2, 51 ± 1

O=CC(CF)CBr ≈ C=C(CBr)C(O)F < O/C=C(/CF)CBr
0, 0, 5 ± 1